Isomers by computed energy, kJ/mol (electronic energies, gas phase; best shapes found; ±2 kJ/mol)

isomer,energy
CSC1=COCS1,0
CSC(=S)C1CO1,40
CSC1[C]OCS1,165

isomer,energy
C=CC(C)C(=N)C=S,0
C[C@@H]1[C@H](C)[C@@]12NC2=S,120
C[C@@H]1[C@@H](C)C12N=C2S,141
C=C[C@@H](C)[C@]12N[C@H]1S2,149
C=CC(C)C(=N)[C]S,180
C=CC(C)C1=C(S)N1,224